Computed reactions, easiest found (gas phase, electronic energies; relative to separate molecules; products apart, ions in contact; closed-shell steps only; machine-learned potential)

From CC(N)/C(Br)=C\N

| product | barrier (kcal/mol) | reaction energy (kcal/mol) | kind |
|---|---|---|---|
| C/C=C(\Br)C=N.N | 35 ± 1 | 15 ± 1 | loss of ammonia |
| C/C(N)=C(/Br)C=N.[H][H] | 59 ± 1 | 24 ± 1 | loss of hydrogen |
| C[C@@H](N)[C@H](Br)C=N | 65 ± 1 | -1 ± 1 | [1,3] hydrogen shift |
| C/C(N)=C\C=[NH2+].[Br-] | 67 ± 1 | -6 ± 1 | loss of bromide |
| Br.CC(N)C#CN | 68 ± 1 | 38 ± 1 | loss of hydrogen bromide |
| CC(N)C1=C[NH2+]1.[Br-] | 71 ± 1 | 70 ± 1 | loss of bromide |
| C=C/C(Br)=C\N.N | 71 ± 1 | 16 ± 1 | loss of ammonia |
| CC=N.N/C=C/Br | 80 ± 1 | 23 ± 1 |  |


From C=NC(O)(S)C(C)=O

| product | barrier (kcal/mol) | reaction energy (kcal/mol) | kind |
|---|---|---|---|
| C=N[C@@]1(O)S[C@]1(C)O | 32 ± 1 | 10 ± 1 |  |
| C=N[C@@]1(O)S[C@@]1(C)O | 35 ± 1 | 9 ± 1 |  |
| C=NC(=S)C(C)=O.O | 37 ± 1 | 13 ± 1 | loss of water |
| C=NC(=O)C(C)=O.S | 43 ± 1 | 12 ± 1 | loss of hydrogen sulfide |
| C=N[C@@]1(S)O[C@]1(C)O | 44 ± 1 | 18 ± 1 |  |


From C[C@@H]1N(CF)[C@]12C=CC2

| product | barrier (kcal/mol) | reaction energy (kcal/mol) | kind |
|---|---|---|---|
| C=C/C=C1\C(C)N1CF | 37 ± 1 | -3 ± 1 | ring opening |
| CC(/N=C\F)C1=CCC1 | 47 ± 1 | -19 ± 1 |  |
| CC(/N=C/F)C1=CCC1 | 51 ± 1 | -18 ± 1 |  |
| C=N[C@@H](C)C1=C[C@@H](F)C1 | 57 ± 1 | -12 ± 1 |  |
| C=CN(CF)C1=CCC1 | 61 ± 1 | -14 ± 1 |  |
| C=CC1(NCF)C=CC1 | 66 ± 1 | -9 ± 1 |  |


From CO[C@@H](NO)[C@H](C)F

| product | barrier (kcal/mol) | reaction energy (kcal/mol) | kind |
|---|---|---|---|
| CC(F)/C=N\O.CO | 61 ± 1 | 7 ± 1 | loss of methanol |
| C=CC(NO)OC.F | 62 ± 1 | 16 ± 1 | loss of hydrogen fluoride |
| COC(=N)C(C)F.O | 66 ± 1 | -38 ± 1 | loss of water |
| CO[C@@](N)(O)[C@H](C)F | 67 ± 1 | -46 ± 1 |  |


From CC(=S)CF.OCCl

| product | barrier (kcal/mol) | reaction energy (kcal/mol) | kind |
|---|---|---|---|
| CC(S)(CF)OCCl | 28 ± 1 | -12 ± 1 | addition |
| CC(Cl)(CF)SCO | 42 ± 1 | -19 ± 1 |  |
| CC(CF)SOCCl | 53 ± 1 | -2 ± 1 | addition |


From CCC(=S)CCl.N#CC(N)=S

| product | barrier (kcal/mol) | reaction energy (kcal/mol) | kind |
|---|---|---|---|
| C/C=C(\CCl)SC(=N)C(N)=S | 23 ± 1 | -17 ± 1 | addition |


From CC1(N)CCC=C=N1

| product | barrier (kcal/mol) | reaction energy (kcal/mol) | kind |
|---|---|---|---|
| CC(=N)CCCC#N | 7 ± 1 | -45 ± 1 |  |
| C#C/N=C(/C)N.C=C | 42 ± 1 | 13 ± 1 | retro-[4+2] cycloaddition |


From F/C(=N\Cl)[C@@H]1C[C@H]1Cl

| product | barrier (kcal/mol) | reaction energy (kcal/mol) | kind |
|---|---|---|---|
| C=C(Cl)/C=C(/F)NCl | 66 ± 2 | 3 ± 1 |  |